Easiest reactions found, calculated (electronic energies, gas phase; products apart; from a machine-learned potential)

Reactions of C/C=N/N1CCN=NC1C

| product | barrier (kcal/mol) | reaction energy (kcal/mol) | kind |
|---|---|---|---|
| C[C@@H]1N2CC=NN1[C@@H](C)N2 | 46 ± 1 | -5 ± 1 |  |
| CC[N-]N1CC=[N+]=NC1C | 48 ± 1 | 35 ± 2 | [1,5] hydrogen shift |
| CC#N.CC1N=NCCN1 | 56 ± 1 | -17 ± 1 |  |
| C.C/C=N/N1C=NN=CC1 | 79 ± 1 | 7 ± 1 | loss of methane |


Reactions of C=C=C(C=O)SN

| product | barrier (kcal/mol) | reaction energy (kcal/mol) | kind |
|---|---|---|---|
| C=C/C(=C/[O-])[S+]=N | 39 ± 1 | 2 ± 1 | [1,4] hydrogen shift |
| C#C/C(=C\O)SN | 44 ± 1 | 6 ± 1 | [1,5] hydrogen shift |
| C#CC(=S)C=O.N | 45 ± 1 | 15 ± 1 | loss of ammonia |
| NSCC#CC=O | 47 ± 1 | 7 ± 1 | [1,3] shift of a group |
| C=C=C1SNC1O | 55 ± 1 | 15 ± 1 |  |